Calculated reactions, lowest barriers found (gas phase, electronic energies; products apart; from a machine-learned potential, ±0.7 kcal/mol)

# O=COC1(SC=O)OCO1

| product | barrier (kcal/mol) | reaction energy (kcal/mol) | kind |
|---|---|---|---|
| O=COC=O.S=C1OCO1 | 34.4 | -1.1 |  |
| O=COCOC(=S)OC=O | 37.4 | -21.6 |  |
| O=COCOC(=O)SC=O | 38.8 | -34.4 |  |
| C=O.O=COC(=O)SC=O | 39.1 | -7.7 | retro-[2+2] cycloaddition |
| O=COC1(OC=S)OCO1 | 50.9 | 1.1 | [1,3] shift of a group |
| O=CSC1(O)OCO1.[C-]#[O+] | 54.5 | -0.3 | loss of carbon monoxide |